Hydrogen shift: 8 computed examples (gas phase, electronic energies; closed-shell steps only)

barrier, reaction energy in kcal/mol
- C#CC1=NOCO1 → C#C[C-]1NOC=[O+]1: 78 ± 1, 59 ± 2
- O[C@@H]1N[C@H]2CS[C@@H]1C2 → O[C@@H]1[NH2+][C@H]2[CH-]S[C@@H]1C2: 71 ± 1, 68 ± 1
- C=C1CNN(C)C(C)=C1C → C=C1[CH-]N[NH+](C)C(C)=C1C: 67 ± 1, 65 ± 1
- CC1=C(F)NC(F)C1 → CC1C[C-](F)[NH+]=C1F: 71 ± 1, 43 ± 1
- CN1CCB2CC2C1 → C[NH+]1CC[B-]2=C(C2)C1: 65 ± 1, 47 ± 1
- CC1NCCN=C1Cl → CC1[NH2+]CC=N[C-]1Cl: 69 ± 1, 57 ± 1
- OC1[SiH2]CN1C(F)=S → OC1[SiH-]C[NH+]1C(F)=S: 73 ± 1, 54 ± 1
- C[C@@H]1OC[C@H]1N(C)C → CC1[OH+]C[C-]1N(C)C: 88 ± 1, 87 ± 1